Calculated reaction path (gas phase, no zero-point energy; machine-learned potential, ±3 kJ/mol)

CO[C@]1(S)[C@@H](C)[C@]1(F)P(C)Cl → CO.C[C@@H]1C(=S)[C@@]1(F)P(C)Cl (loss of methanol)

Reactant (Å):
C 1.90 -1.77 1.03
O 0.88 -0.79 1.17
C -0.01 -0.77 0.11
S -1.14 -2.14 -0.01
C 0.46 -0.13 -1.18
C 0.00 -0.57 -2.55
C -0.47 0.61 -0.26
F -1.77 0.72 -0.67
P 0.18 2.02 0.71
C -1.19 2.15 1.91
Cl -0.39 3.53 -0.59
H 2.56 -1.65 1.89
H 1.47 -2.77 1.03
H 2.46 -1.61 0.11
H -1.89 -1.79 1.04
H 1.49 0.22 -1.12
H -1.05 -0.84 -2.54
H 0.14 0.24 -3.26
H 0.58 -1.43 -2.89
H -1.09 1.32 2.61
H -2.16 2.11 1.43
H -1.09 3.08 2.47

Transition state (Å), 174 kJ/mol above it:
C 1.87 -1.58 1.06
O 0.57 -1.01 1.31
C -0.29 -0.84 0.06
S -1.42 -2.16 0.29
C 0.33 -0.28 -1.17
C -0.13 -0.80 -2.51
C -0.59 0.58 -0.32
F -1.84 0.81 -0.79
P 0.17 1.93 0.66
C -1.25 2.30 1.74
Cl -0.02 3.46 -0.71
H 2.27 -1.88 2.02
H 1.77 -2.44 0.39
H 2.50 -0.81 0.62
H -0.18 -1.83 1.53
H 1.37 0.02 -1.12
H -1.19 -1.05 -2.47
H 0.04 -0.06 -3.28
H 0.42 -1.71 -2.76
H -1.36 1.46 2.43
H -2.17 2.41 1.16
H -1.04 3.20 2.30

Product (Å), at 79 kJ/mol:
C 1.69 -1.15 2.59
O 0.38 -0.62 2.42
C -0.33 -1.24 -0.69
S -0.58 -2.66 0.02
C -0.09 -0.50 -1.93
C -1.02 -0.70 -3.10
C -0.56 0.22 -0.65
F -1.88 0.59 -0.61
P 0.66 1.35 0.12
C -0.42 2.20 1.32
Cl 0.64 2.79 -1.37
H 1.72 -1.91 3.37
H 2.07 -1.59 1.66
H 2.34 -0.33 2.87
H -0.17 -1.32 2.06
H 0.94 -0.27 -2.17
H -2.03 -0.87 -2.76
H -1.00 0.19 -3.73
H -0.69 -1.55 -3.69
H -0.59 1.52 2.15
H -1.36 2.50 0.86
H 0.12 3.08 1.68

Bond lengths, start to saddle to product (Å; atoms in order): O2–C3 1.39, 1.53, 3.25; S4–H15 1.34, 1.78, 2.48; O2–H15 2.95, 1.13, 0.96